Computed barriers for different R in [R]CN=C=N with formic acid (addition) (gas phase, electronic energies; relative to separate molecules; lowest routes found; machine-learned potential, ±0.03 eV)

R = methoxy: COCN=C=N.O=CO → COC/N=C(/N)OC=O

barrier, eV
CCN=C=N.O=CO → CC/N=C(/N)OC=O: 0.39
CN=C=N.O=CO → C/N=C(/N)OC=O: 0.41
COCN=C=N.O=CO → COC/N=C(/N)OC=O: 0.48
N=C=NCC(F)(F)F.O=CO → N/C(=N/CC(F)(F)F)OC=O: 0.49
CS(=O)CN=C=N.O=CO → CS(=O)C/N=C(/N)OC=O: 0.51
CC(=O)OCN=C=N.O=CO → CC(=O)OC/N=C(/N)OC=O: 0.52
N=C=NCc1ccccc1.O=CO → N/C(=N/Cc1ccccc1)OC=O: 0.55
CC(=O)CN=C=N.O=CO → CC(=O)C/N=C(/N)OC=O: 0.56